Computed activation energies (electronic energies, gas phase; closed-shell steps only)

From O=C=CC1CO1
1. O=C1C=CCO1; activation energy 1.33 ± 0.01 eV
2. O=C/C=C\C=O; activation energy 1.62 ± 0.01 eV
3. O=C1C=COC1; activation energy 2.23 ± 0.01 eV
4. C#COCC=O; activation energy 3.21 ± 0.01 eV


From CC(=O)NC=C=O
1. CC1N=CC(=O)O1; activation energy 1.79 ± 0.02 eV
2. C=C(O)NC=C=O; activation energy 3.04 ± 0.02 eV
3. CC(=N)OC=C=O; activation energy 3.36 ± 0.02 eV
4. C.O=C=CN=C=O; activation energy 3.78 ± 0.02 eV


From O=C=Cc1ccco1
1. O=C1C=C2C=CC1O2; activation energy 3.37 ± 0.01 eV
2. OC#Cc1ccco1; activation energy 3.83 ± 0.02 eV
3. O=C/C=C1/C=C[C]O1; activation energy 5.38 ± 0.01 eV